Computed reactions, easiest found (gas phase, electronic energies; products apart; from a machine-learned potential)

Reactions of N=NCC(Cl)C=S
  N#[N+]CC(Cl)C[S-]   Ea = 92 ± 2 kJ/mol; ΔE = 77 ± 9 kJ/mol
  C=NNS/C=C/Cl   Ea = 143 ± 2 kJ/mol; ΔE = 31 ± 2 kJ/mol
  CC(Cl)C=S.N#N   Ea = 219 ± 9 kJ/mol; ΔE = -237 ± 2 kJ/mol
  Cl.N=N/C=C/C=S   Ea = 261 ± 2 kJ/mol; ΔE = 38 ± 2 kJ/mol
  N=NC/C(Cl)=C\S   Ea = 263 ± 2 kJ/mol; ΔE = -3 ± 2 kJ/mol